Calculated start, saddle point and product (gas phase, electronic energies; ±3 kJ/mol)

CCCNC(=N)/C(=N\S)SC → CCCNC(=N)/C(=[NH+]\[S-])SC ([1,2] hydrogen shift)

Start (Å)
C -1.068 -0.666 4.022
C -1.212 -0.272 2.560
C 0.083 -0.473 1.799
N -0.074 -0.054 0.420
C 0.968 -0.114 -0.449
N 2.140 -0.459 -0.059
C 0.629 0.288 -1.855
N 1.007 -0.294 -2.928
S 1.952 -1.707 -2.844
S -0.386 1.723 -1.957
C -0.585 1.844 -3.736
H -2.004 -0.532 4.561
H -0.773 -1.710 4.116
H -0.307 -0.060 4.513
H -1.514 0.775 2.483
H -2.002 -0.866 2.093
H 0.889 0.110 2.246
H 0.397 -1.520 1.841
H -1.001 0.030 0.043
H 2.809 -0.388 -0.819
H 1.912 -1.903 -4.166
H -1.213 2.716 -3.907
H 0.380 1.977 -4.214
H -1.065 0.951 -4.125

Saddle point (Å), 205 kJ/mol above the start
C -1.104 -0.558 4.039
C -1.229 -0.153 2.578
C 0.082 -0.335 1.837
N -0.058 0.077 0.453
C 0.949 -0.195 -0.431
N 2.078 -0.648 -0.035
C 0.629 0.141 -1.852
N 0.961 -0.583 -2.859
S 2.043 -1.998 -2.902
S -0.295 1.610 -2.079
C -0.461 1.617 -3.866
H -2.052 -0.447 4.560
H -0.791 -1.598 4.128
H -0.365 0.058 4.550
H -1.545 0.890 2.502
H -2.001 -0.758 2.092
H 0.871 0.260 2.299
H 0.412 -1.376 1.884
H -0.990 0.115 0.078
H 2.711 -0.770 -0.820
H 1.625 -0.856 -3.871
H -1.047 2.501 -4.108
H 0.516 1.685 -4.338
H -0.976 0.722 -4.204

Product (Å), 38 kJ/mol from the start
C -1.073 -0.103 4.066
C -1.153 0.216 2.580
C 0.034 -0.350 1.826
N -0.062 -0.012 0.416
C 0.934 -0.468 -0.427
N 1.964 -1.065 0.036
C 0.717 -0.100 -1.849
N 1.373 -0.643 -2.846
S 2.583 -1.824 -2.939
S -0.445 1.182 -2.127
C -0.542 1.228 -3.922
H -1.927 0.305 4.604
H -1.055 -1.179 4.232
H -0.169 0.317 4.503
H -1.191 1.297 2.428
H -2.077 -0.196 2.165
H 0.967 0.065 2.206
H 0.100 -1.434 1.962
H -0.994 -0.052 0.037
H 2.613 -1.300 -0.713
H 1.127 -0.279 -3.756
H -1.299 1.974 -4.146
H 0.398 1.549 -4.368
H -0.862 0.271 -4.330

Changing bonds at start, saddle and product (Å; atoms numbered as listed): S9–H21 1.34, 1.55, 2.27; N8–H21 2.22, 1.24, 1.01